Calculated reactions (gas phase, electronic energies; reactants and products apart; closed-shell steps only; from a machine-learned potential)

P/[CH:1]=C/[CH:2]1[CH2:3][O:4]1 → P[CH2:1]/C=[CH:2]\[CH:3]=[O:4] (rearrangement): broken C2-O4, C3-H5; formed C1-H5; Ea = 52.9 ± 2.0 kcal/mol, reaction energy -23.8 ± 0.4 kcal/mol

P/C=C/[CH:1]1[CH2:2][O:3]1 → P/C=C/[C:1]([CH3:2])=[O:3] (rearrangement): broken C1-H4, C2-O3; formed C2-H4; Ea = 62.9 ± 2.1 kcal/mol, reaction energy -29.5 ± 0.4 kcal/mol

C(=C\[CH:2]1C[O:3]1)/[PH2:1] → C(/C=[CH:2]\C[OH:3])=[PH:1] (rearrangement): broken P1-H4, C2-O3; formed O3-H4; Ea = 63.4 ± 0.5 kcal/mol, reaction energy -13.7 ± 0.4 kcal/mol

P/C=[CH:1]/[CH:2]1C[O:3]1 → PC=[C:1]=[CH:2]C[OH:3] (rearrangement): broken C1-H4, C2-O3; formed O3-H4; Ea = 73.8 ± 0.4 kcal/mol, reaction energy 0.3 ± 0.4 kcal/mol

C(=C\[CH:2]1O[CH2:3]1)/[PH2:1] → C(/C=[CH:2]/O[CH3:3])=[PH:1] (rearrangement): broken P1-H4, C2-C3; formed C3-H4; Ea = 77.1 ± 0.5 kcal/mol, reaction energy -11.0 ± 0.4 kcal/mol

---

CCC#C[C@@H:1]1C=C[C@H:2]1C → CCC#C/[CH:1]=C/C=[CH:2]/C (ring opening): broken C1-C2; Ea = 28.3 ± 0.4 kcal/mol, reaction energy -15.6 ± 0.4 kcal/mol

CCC#C[C@@H:1]1C=C[C@H:2]1C → CCC#C/[CH:1]=C\C=[CH:2]/C (ring opening): broken C1-C2; Ea = 40.6 ± 0.4 kcal/mol, reaction energy -14.9 ± 0.4 kcal/mol

CC[C:1]#[C:2][C@@H]1[CH:3]=C[C@H:4]1C → CC/[CH:1]=[C:2]1/[C@@H]2[C@H:3]1C=[C:4]2C (rearrangement): broken C4-H5; formed C1-H5, C2-C3; Ea = 73.6 ± 2.0 kcal/mol, reaction energy 13.9 ± 0.4 kcal/mol

C[C@@H]1C=[CH:3][C@H:2]1C#C[CH2:1]C → CC(C=[CH2:3])[CH:2]=C=C=[CH:1]C (rearrangement): broken C1-H4, C2-C3; formed C3-H4; Ea = 78.6 ± 0.4 kcal/mol, reaction energy 1.2 ± 0.4 kcal/mol

CCC#C[C@@H]1[CH:1]=[CH:2][C@H:3]1C → CCC#C[C@@H]1[C@H:1]2[CH2:2][C@@:3]12C (rearrangement): broken C3-H4; formed C1-C3, C2-H4; Ea = 79.8 ± 0.4 kcal/mol, reaction energy 13.5 ± 0.4 kcal/mol

---

N[C@@H]1C(=O)N[N:1]2C[C@@:2]12[OH:3] → NC1C(=O)N[NH:1]C[C:2]1=[O:3] (rearrangement): broken N1-C2, O3-H4; formed N1-H4; Ea = 49.8 ± 0.6 kcal/mol, reaction energy -19.8 ± 0.6 kcal/mol

N[C@@H]1C(=[O:1])[NH:2]N2C[C@@]12O → N[C@@H]1C([OH:1])=[N:2]N2C[C@@]12O ([1,3] hydrogen shift): broken N2-H3; formed O1-H3; Ea = 54.1 ± 0.6 kcal/mol, reaction energy 10.8 ± 0.6 kcal/mol

N[C@@H]1C(=O)NN2[CH2:1][C@@:2]12[OH:3] → NC1C(=O)NN([CH3:1])[C:2]1=[O:3] (rearrangement): broken C1-C2, O3-H4; formed C1-H4; Ea = 58.2 ± 0.6 kcal/mol, reaction energy -23.1 ± 0.6 kcal/mol

N[C@@H]1C(=O)[NH:1][N:2]2C[C@@]12O → NC1C([O-])=[N:1][NH+:2]2CC12O ([1,2] hydrogen shift): broken N1-H3; formed N2-H3; Ea = 62.2 ± 0.7 kcal/mol, reaction energy 20.2 ± 0.6 kcal/mol

N[C@@H]1C(=[O:1])[NH:2][N:3]2[C@@]1(O)[CH2:4]2 → N[C@H](C([OH:1])=[NH:2])[C@@]1(O)[N:3]=[CH:4]1 (rearrangement): broken N2-N3, C4-H5; formed O1-H5; Ea = 65.2 ± 0.6 kcal/mol, reaction energy 8.7 ± 0.7 kcal/mol

---

CC[CH:1]1C(=[S:3])[NH:2]1.CO/C=C/[C:5]#[CH:4] → CC[CH:1]1C(=[NH:2])[S:3][C:5](/C=C/OC)=[CH:4]1 (two become one): broken C1-N2; formed C1-C4, S3-C5; Ea = 28.6 ± 0.8 kcal/mol, reaction energy -80.4 ± 0.8 kcal/mol

---

C[C@@:1](O)(CN)[C@@H:2]1[NH:3][O:4]1 → C[CH:1](O)CN.[C:2](=[NH:3])=[O:4] (loss of isocyanic acid): broken C1-C2, C2-H5, N3-O4; formed C1-H5; Ea = 39.2 ± 2.1 kcal/mol, reaction energy -51.2 ± 0.6 kcal/mol

C[C@@:1](O)(CN)[C@@H:2]1[NH:3][O:4]1 → C[C:1](O)(CN)[NH:3][CH:2]=[O:4] (rearrangement): broken C1-C2, N3-O4; formed C1-N3; Ea = 41.4 ± 2.1 kcal/mol, reaction energy -66.4 ± 0.6 kcal/mol

NC[C@@:2]([C@@H]1NO1)([CH3:1])[OH:3] → NC[C:2](C1NO1)=[CH2:1].[OH2:3] (loss of water): broken C1-H4, C2-O3; formed O3-H4; Ea = 74.0 ± 0.6 kcal/mol, reaction energy 20.3 ± 0.6 kcal/mol

---

C[C:1]1=C=[C:2]([SiH3])CC[CH:3]1[OH:4] → C[C:1]#C[CH:2]([SiH3])CC[CH:3]=[O:4] (rearrangement): broken C1-C3, O4-H5; formed C2-H5; Ea = 34.6 ± 0.6 kcal/mol, reaction energy -15.6 ± 0.6 kcal/mol

CC1=C=C([SiH3])C[CH2:1][CH:2]1[OH:3] → CC1=C=C([SiH3])C[CH:1]=[CH:2]1.[OH2:3] (loss of water): broken C1-H4, C2-O3; formed O3-H4; Ea = 68.7 ± 0.6 kcal/mol, reaction energy 26.8 ± 0.6 kcal/mol

---

C1[CH:2]([CH3:1])[BH:3]1 → C([CH:2]=[CH2:1])[BH2:3] (rearrangement): broken C1-H4, C2-B3; formed B3-H4; Ea = 11.4 ± 0.3 kcal/mol, reaction energy -11.3 ± 0.3 kcal/mol

C[CH:1]1[BH:2][CH2:3]1 → C[C:1]([BH2:2])=[CH2:3] (rearrangement): broken C1-H4, B2-C3; formed B2-H4; Ea = 29.3 ± 0.3 kcal/mol, reaction energy -14.6 ± 0.3 kcal/mol

[CH3:1][CH:2]1[BH:3][CH2:4]1 → [CH3:1][BH:3][CH:2]=[CH2:4] (rearrangement): broken C1-C2, B3-C4; formed C1-B3; Ea = 35.4 ± 0.3 kcal/mol, reaction energy -25.0 ± 0.3 kcal/mol

---

C[SiH](C)[C:2](=C=[CH:1]C)[CH:3](C)[CH3:4] → C[CH:3]=[CH2:4].C[SiH](C)[C:2]#C[CH2:1]C (loss of propene): broken C2-C3, C4-H5; formed C1-H5; Ea = 56.2 ± 0.7 kcal/mol, reaction energy 19.3 ± 0.7 kcal/mol

CC(C)[C:2](=C=[CH:1]C)[SiH:3](C)[CH3:4] → CC(C)[C:2]#C[CH2:1]C.C[SiH:3]=[CH2:4] (fragmentation): broken C2-Si3, C4-H5; formed C1-H5; Ea = 61.5 ± 0.7 kcal/mol, reaction energy 55.4 ± 0.7 kcal/mol

CC([C:3](=[C:2]=[CH:1]C)[SiH:5](C)C)[CH3:4] → CC([C:3]#[C:2][SiH:5](C)C)[CH2:4][CH2:1]C (rearrangement): broken C1-C2, C3-Si5, C4-H6; formed C1-C4, C1-H6, C2-Si5; Ea = 108.5 ± 0.7 kcal/mol, reaction energy -5.1 ± 0.7 kcal/mol

---

ClC1=CCS[C:1]1.c1cc(=[NH:2])ss1 → ClC1=CCS[CH:1]1/[N:2]=c1/ccss1 (addition): broken N2-H3; formed C1-N2, C1-H3; Ea = 15.0 ± 0.9 kcal/mol, reaction energy -56.3 ± 0.8 kcal/mol

---

F/[CH:1]=C(\CCl)N=[S:2] → F[CH:1]1C(CCl)=N[S:2]1 (ring closure (ring of 4)): formed C1-S2; Ea = 11.7 ± 2.1 kcal/mol, reaction energy -15.4 ± 2.1 kcal/mol

F/[CH:1]=C(/N=S)[CH2:2][Cl:3] → F[CH:1](C(N=S)=[CH2:2])[Cl:3] ([1,3] shift of a group): broken C2-Cl3; formed C1-Cl3; Ea = 50.9 ± 2.1 kcal/mol, reaction energy -2.2 ± 2.1 kcal/mol

---

CCN[C:3](O)(C(C)=[O:4])[CH2:2]C=[CH2:1] → CCN/[C:3](O)=C(/C)[O:4][CH2:1]C=[CH2:2] ([3,3] sigmatropic shift): broken C2-C3; formed C1-O4; Ea = 52.3 ± 0.8 kcal/mol, reaction energy 25.4 ± 0.8 kcal/mol

C=CC[C:1](C(C)=O)([OH:2])[NH:3]CC → C=CC/[C:1](C(C)=O)=[N:3]/CC.[OH2:2] (loss of water): broken C1-O2, N3-H4; formed O2-H4; Ea = 57.7 ± 0.8 kcal/mol, reaction energy 16.3 ± 0.8 kcal/mol

C=C[CH2:1][C:2](NCC)(C(C)=O)[OH:3] → C=C[CH3:1].CCN[C:2](C(C)=O)=[O:3] (loss of propene): broken C1-C2, O3-H4; formed C1-H4; Ea = 94.6 ± 0.8 kcal/mol, reaction energy -3.5 ± 0.8 kcal/mol

---

CC[N:1](CNO)[CH2:2][NH2:3] → CC[NH:1]CNO.[CH2:2]=[NH:3] (fragmentation): broken N1-C2, N3-H4; formed N1-H4; Ea = 57.6 ± 0.6 kcal/mol, reaction energy 18.9 ± 0.6 kcal/mol

CCN(CN)[CH2:1][NH:2][OH:3] → CCN(CN)[CH:1]=[NH:2].[OH2:3] (loss of water): broken C1-H4, N2-O3; formed O3-H4; Ea = 60.6 ± 0.6 kcal/mol, reaction energy -39.1 ± 0.6 kcal/mol

NC[N:3](CNO)[CH2:2][CH3:1] → NC[NH:3]CNO.[CH2:1]=[CH2:2] (loss of ethylene): broken C1-H4, C2-N3; formed N3-H4; Ea = 72.2 ± 0.6 kcal/mol, reaction energy 21.1 ± 0.6 kcal/mol